Loss of hydrogen, calculated (electronic energies, gas phase; closed-shell steps only; from a machine-learned potential, ±2 kJ/mol)

(barrier; kJ/mol)
C[BH-](C)[NH+]1CC1O | CB(C)NCC=O.[H][H] | 78
C[BH2-]C(C#[O+])CN | CBC(=C=O)CN.[H][H] | 108
C/C(O)=C(\O)P | CC(=O)C(O)=P.[H][H] | 207
C/C(Cl)=C(\S)N(C)BO | C=C(Cl)C(=S)N(C)BO.[H][H] | 246
C/C(CP)=C(\C)[SiH](C)CO | C/C(CP)=C(\C)[Si]1(C)CO1.[H][H] | 262
BN(C)CC(C)O | CN1BCC(O)C1.[H][H] | 264
CNC1C(C)=C1O[SiH3] | CC1=C2O[SiH2]N(C)C12.[H][H] | 274
CCC(=S)C(C)(C)C[SiH3] | CC1[SiH2]CC(C)(C)C1=S.[H][H] | 331
C=C=C(C)Cl | C#CC(=C)Cl.[H][H] | 333
CC1OC[SiH2]C=C1N | NC1=C[Si@H]2CO[C@@H]1C2.[H][H] | 343